Calculated reaction path (electronic energies, gas phase; ±1.7 kJ/mol)

CC[C@@H](C)C[C@@]1(O)CCO1 → CCC(C)CC(=O)CCO

Start (Å)
C 2.255 -2.375 -0.807
C 1.883 -0.995 -0.282
C 0.396 -0.826 0.035
C -0.070 -1.845 1.071
C 0.129 0.610 0.496
C -1.249 1.134 0.154
O -2.205 0.358 0.790
C -1.406 2.664 0.235
C -1.355 2.614 -1.292
O -1.470 1.173 -1.278
H 3.301 -2.407 -1.108
H 1.649 -2.633 -1.676
H 2.106 -3.148 -0.054
H 2.169 -0.244 -1.022
H 2.464 -0.777 0.621
H -0.163 -0.984 -0.892
H 0.023 -2.863 0.694
H 0.539 -1.767 1.975
H -1.108 -1.677 1.343
H 0.842 1.287 0.018
H 0.275 0.701 1.575
H -3.065 0.635 0.460
H -0.618 3.204 0.750
H -2.377 2.954 0.630
H -2.176 3.075 -1.837
H -0.404 2.928 -1.721

Saddle point (Å), 159 kJ/mol above the start
C 2.187 -2.537 -0.636
C 1.903 -1.121 -0.158
C 0.426 -0.844 0.121
C -0.132 -1.759 1.206
C 0.244 0.627 0.494
C -1.121 1.179 0.220
O -2.194 0.455 0.439
C -1.317 2.706 0.196
C -1.665 2.681 -1.289
O -1.465 1.253 -1.487
H 3.236 -2.654 -0.907
H 1.586 -2.773 -1.516
H 1.960 -3.275 0.130
H 2.254 -0.412 -0.913
H 2.479 -0.916 0.751
H -0.130 -1.018 -0.805
H -0.114 -2.802 0.894
H 0.469 -1.670 2.115
H -1.158 -1.490 1.440
H 0.969 1.254 -0.029
H 0.421 0.773 1.567
H -2.301 0.690 -0.784
H -0.413 3.264 0.429
H -2.123 2.997 0.862
H -2.679 2.970 -1.551
H -0.958 3.221 -1.911

Product (Å), -69 kJ/mol from the start
C 1.960 -3.097 0.661
C 1.911 -1.591 0.445
C 0.503 -1.045 0.207
C -0.432 -1.328 1.377
C 0.573 0.452 -0.064
C -0.695 1.054 -0.624
O -1.560 0.374 -1.139
C -0.818 2.559 -0.554
C -2.078 3.077 -1.221
O -2.110 2.769 -2.600
H 2.989 -3.449 0.713
H 1.469 -3.622 -0.159
H 1.465 -3.388 1.586
H 2.531 -1.332 -0.417
H 2.351 -1.081 1.307
H 0.093 -1.524 -0.685
H -0.573 -2.395 1.528
H -0.024 -0.908 2.301
H -1.414 -0.888 1.203
H 1.356 0.672 -0.799
H 0.856 0.999 0.840
H -2.192 1.812 -2.654
H 0.070 2.997 -1.019
H -0.790 2.851 0.501
H -2.956 2.668 -0.713
H -2.119 4.161 -1.145

Changing bonds at start, saddle and product (Å; atoms numbered as listed): C6–O10 1.45, 1.74, 2.97; O7–H22 0.96, 1.25, 2.18; O10–H22 2.42, 1.23, 0.96


CO/C=C(\C)O → C.COC=C=O (loss of methane)

Start (Å)
C 0.248 0.111 0.719
C 0.535 -1.034 0.101
O 0.963 -2.087 0.883
C 0.513 -1.249 -1.371
O -0.019 1.255 0.013
C -0.988 2.066 0.649
H 0.289 0.195 1.799
H 0.789 -2.904 0.411
H -0.142 -2.087 -1.627
H 0.152 -0.359 -1.877
H 1.514 -1.483 -1.737
H -1.956 1.564 0.688
H -1.072 2.977 0.064
H -0.676 2.317 1.666

Saddle point (Å), 384 kJ/mol above the start
C 0.427 0.099 0.939
C 0.434 -1.204 0.628
O 0.571 -2.338 1.205
C 0.246 -1.373 -1.170
O 0.337 1.095 -0.004
C -0.662 2.048 0.325
H 0.562 0.375 1.977
H 0.351 -2.209 -0.202
H 0.147 -2.380 -1.613
H -0.665 -0.824 -1.353
H 1.142 -0.907 -1.554
H -1.647 1.580 0.365
H -0.642 2.807 -0.451
H -0.450 2.511 1.291

Product (Å), 91 kJ/mol from the start
C 0.848 0.309 1.694
C 0.684 -1.002 1.697
O 0.576 -2.161 1.711
C -0.508 -1.495 -1.662
O 1.003 0.974 0.495
C -0.119 1.790 0.184
H 0.896 0.844 2.631
H -0.400 -2.436 -1.131
H -0.433 -1.671 -2.732
H -1.481 -1.066 -1.437
H 0.274 -0.809 -1.351
H -1.015 1.181 0.054
H 0.118 2.300 -0.744
H -0.292 2.524 0.974

Bond lengths, start to saddle to product (Å; atoms in order): C2–C4 1.49, 1.82, 3.60; O3–H8 0.96, 1.43, 3.02; C4–H8 2.45, 1.28, 1.09


C=C(O)CCCl → C=CC(=C)O.Cl (loss of hydrogen chloride)

Start (Å)
C -0.489 -1.981 -0.193
C -0.081 -0.764 -0.549
O -0.352 -0.300 -1.803
C 0.700 0.139 0.361
C -0.028 1.415 0.759
Cl -0.093 2.605 -0.586
H -0.248 -2.371 0.782
H -1.049 -2.595 -0.881
H -0.168 0.642 -1.846
H 1.656 0.404 -0.096
H 0.913 -0.411 1.276
H -1.056 1.217 1.046
H 0.489 1.921 1.568

Saddle point (Å), 245 kJ/mol above the start
C -0.164 -2.174 -0.243
C -0.223 -0.847 -0.358
O -0.878 -0.243 -1.385
C 0.374 0.070 0.641
C -0.221 1.312 0.890
Cl 0.886 2.476 -1.082
H 0.310 -2.620 0.617
H -0.605 -2.809 -0.995
H -0.444 0.601 -1.601
H 1.016 0.885 -0.032
H 1.067 -0.328 1.369
H -1.106 1.633 0.365
H 0.182 1.967 1.648

Product (Å), 57 kJ/mol from the start
C 0.010 -2.193 -0.288
C -0.285 -0.888 -0.234
O -1.041 -0.330 -1.224
C 0.119 -0.051 0.894
C -0.317 1.194 1.123
Cl 1.203 2.272 -1.872
H 0.548 -2.657 0.524
H -0.306 -2.796 -1.123
H -0.769 0.582 -1.361
H 1.242 1.879 -0.652
H 0.814 -0.513 1.583
H -1.041 1.675 0.479
H 0.017 1.747 1.988

Bond lengths, start to saddle to product (Å; atoms in order): C4–H10 1.09, 1.24, 2.72; C5–Cl6 1.80, 2.54, 3.53; Cl6–H10 2.85, 1.91, 1.28